Calculated barriers (gas phase, electronic energies; ±0.03 eV)

**C[Si](C)(C)CO/C=C\CCO**

| product | barrier (eV) | kind |
|---|---|---|
| C=CCOC[Si](C)(C)C.C=O | 2.33 | loss of formaldehyde |
| C[Si](C)(C)COC1CCCO1 | 2.74 |  |
| C=C/C=C\OC[Si](C)(C)C.O | 3.06 | loss of water |

---

**C[C@H]1C(=S)[C@H](N)O[C@@H]1OO**

| product | barrier (eV) | kind |
|---|---|---|
| C[C@@H]1[C@@H](OO)OC(=[NH2+])[C@H]1[S-] | 1.43 | [1,2] hydrogen shift |
| C[C@@H](C(=S)C=N)[C@H](O)OO | 2.12 |  |
| CC1=C(S)[C@H](N)O[C@@H]1OO | 2.28 |  |